Calculated reactions, lowest barriers found (gas phase, no zero-point energy; reactants and products apart; closed-shell steps only; from a machine-learned potential)

C=C/C=C/CCO.P
→ C/C=C\C(P)CCO: ΔE = -20.4 ± 0.6 kcal/mol, barrier 35.5 ± 0.6 kcal/mol  (addition)
→ OCCC/C=C\CP: ΔE = -19.0 ± 0.6 kcal/mol, barrier 38.5 ± 0.6 kcal/mol  (addition)
→ OCC/C=C/CCP: ΔE = -18.8 ± 0.6 kcal/mol, barrier 71.0 ± 0.6 kcal/mol  (addition)


C=C(C)CC#N.C=[N+](C)[O-]
→ C=C(C)CC1=NCN(C)O1: ΔE = -23.1 ± 0.7 kcal/mol, barrier 15.8 ± 0.7 kcal/mol  ([3+2] cycloaddition)
→ C=C(CC#N)C[N+](C)(C)[O-]: ΔE = -2.9 ± 0.7 kcal/mol, barrier 36.5 ± 2.1 kcal/mol  (addition)


C=C(C)CC#N
→ [C-]#[N+]CC(=C)C: ΔE = 23.0 ± 0.4 kcal/mol, barrier 61.6 ± 0.4 kcal/mol  ([1,2] shift of a group)
→ C=C(C)C1C=N1: ΔE = 42.3 ± 0.4 kcal/mol, barrier 78.9 ± 2.1 kcal/mol
→ C=C=C.C=C=N: ΔE = 63.7 ± 0.4 kcal/mol, barrier 85.4 ± 0.4 kcal/mol
→ C=C1C[C]NC1: ΔE = 41.9 ± 0.4 kcal/mol, barrier 90.2 ± 2.2 kcal/mol
→ CC1=CN[C]C1: ΔE = 36.4 ± 0.4 kcal/mol, barrier 95.2 ± 0.4 kcal/mol
→ CC1=CC(=N)C1: ΔE = 21.6 ± 0.4 kcal/mol, barrier 106.1 ± 0.5 kcal/mol
→ C=C1CC(=N)C1: ΔE = 25.7 ± 0.4 kcal/mol, barrier 106.8 ± 0.5 kcal/mol